Isomers, calculated energies in kcal/mol (electronic energies, gas phase; best shapes found; ±0.7 kcal/mol)

| isomer | energy |
|---|---|
| CC(=O)[N+]#CC[Si](C)(C)C | 0.0 |
| CC(=O)[NH+]=C=C[Si](C)(C)C | 7.9 |
| C=C(O)[N+]#CC[Si](C)(C)C | 11.1 |